Loss of hydrogen chloride: 12 computed examples (gas phase, electronic energies; products apart; closed-shell steps only)

reaction energy, barrier in eV
O/N=C(\CCl)CBr>>C=C(CBr)N=O.Cl  1.38 ± 0.02  2.06 ± 0.02
O=C(Cl)/C(Cl)=[NH+]\[O-]>>Cl.O=C(Cl)C#[N+][O-]  0.52 ± 0.02  3.04 ± 0.02
CC(=O)[C@H](Cl)C[C@@H](C)O>>CC(=O)/C=C/C(C)O.Cl  0.73 ± 0.03  2.62 ± 0.03
CC1=C[C@](C)(Cl)CC[C@@H]1C>>C=C1C=C(C)C(C)CC1.Cl  0.77 ± 0.03  1.67 ± 0.03
O/N=C(/CCl)B(O)O>>C=C(N=O)B(O)O.Cl  1.27 ± 0.02  2.78 ± 0.09
CC(C)N[C@]1(Cl)O[C@H]1O>>CC(C)NC(=O)C=O.Cl  -1.01 ± 0.03  0.41 ± 0.03
O/N=C(\CCl)Cc1ccco1>>C=C(Cc1ccco1)N=O.Cl  1.29 ± 0.03  1.98 ± 0.03
CC(C)(C)/C(CCCl)=N/O>>C=C/C(=N\O)C(C)(C)C.Cl  0.91 ± 0.03  2.67 ± 0.03
C#C/C(C)=C(/C)Cl>>C#CC(C)=C=C.Cl  1.40 ± 0.02  3.22 ± 0.02
CN/C(=C\Cl)C(C)(Cl)ON>>C=C(ON)/C(=C/Cl)NC.Cl  0.69 ± 0.03  1.63 ± 0.03
O/N=C\CCl>>C=C=NO.Cl  1.36 ± 0.02  3.59 ± 0.02
FC1=C(S)C(CCl)N1>>Cl.FC1=N[C@H]2C[C@@]12S  1.17 ± 0.02  2.20 ± 0.02